Isomers, calculated energies in kcal/mol (gas phase, no zero-point energy; best shapes found; ±0.5 kcal/mol)

isomer,energy
N#COCSC=O,0.0
N#COSCC=O,17.1
O=C1SCC2ON12,20.5
O=C=NOC1CS1,35.8